Calculated reactions, lowest barriers found (electronic energies, gas phase; products apart)

CSC(O)=C=CCS
1. CS/C(O)=C/C1CS1; ΔE = -20 ± 1 kcal/mol   barrier 25 ± 1 kcal/mol
2. C/[S+]=C(O)\C=C\C[S-]; ΔE = +20 ± 2 kcal/mol   barrier 25 ± 1 kcal/mol
3. CSC(=O)/C=C\CS; ΔE = -35 ± 1 kcal/mol   barrier 38 ± 1 kcal/mol
4. CS.O=C=C=CCS; ΔE = +14 ± 1 kcal/mol   barrier 48 ± 1 kcal/mol
5. C=S.OC#CCCS; ΔE = +35 ± 1 kcal/mol   barrier 48 ± 1 kcal/mol
6. C#CC(O)SC.C=S; ΔE = +33 ± 1 kcal/mol   barrier 49 ± 1 kcal/mol

C=C1ONCC(C)C1(C)C
1. CC(=O)C(C)(C)C(C)C=N; ΔE = -40 ± 1 kcal/mol   barrier 36 ± 2 kcal/mol
2. C[C@H]1CN2O[C@@]2(C)C1(C)C; ΔE = -7 ± 1 kcal/mol   barrier 73 ± 1 kcal/mol

O=CC1(S)C=CCC1
1. O[C@H]1[C@H]2C=CC[C@@]12S; ΔE = +16 ± 1 kcal/mol   barrier 46 ± 1 kcal/mol
2. O=CC1=CC=CC1.S; ΔE = +12 ± 1 kcal/mol   barrier 46 ± 1 kcal/mol
3. O=C[C@]12CCC[C@H]1S2; ΔE = -8 ± 1 kcal/mol   barrier 56 ± 1 kcal/mol
4. C=O.SC1=CC=CC1; ΔE = +26 ± 1 kcal/mol   barrier 57 ± 1 kcal/mol
5. S=C1C=CCC1.[C-]#[O+].[H][H]; ΔE = +26 ± 1 kcal/mol   barrier 63 ± 1 kcal/mol
6. CC/C=C\C(=S)C=O; ΔE = +13 ± 1 kcal/mol   barrier 74 ± 1 kcal/mol